[1,2] shift of a group: 10 computed examples (gas phase, no zero-point energy; closed-shell steps only)

(barrier, reaction energy; kcal/mol)
CN1NCOSN1C → CN1NCO[N+]1(C)[S-]: 50 ± 2, 29 ± 1
CO[C@@H]1[C@H](F)COP1C → COP1(C)=CC(F)CO1: 70 ± 2, -16 ± 1
CSC1=NN(C)CN1 → CSN1[C]NCN1C: 62 ± 1, 40 ± 1
CB[C@@]1(C)C[C@H](C)O1 → C[BH-]1CC(C)[O+]=C1C: 14 ± 1, -11 ± 1
CCC1=C(N=C(C)C)NC1 → CCC1=[C-][N+](=C(C)C)NC1: 74 ± 2, 38 ± 1
BC(=O)C(O)(F)CO → [O+]#C[BH2-]C(O)(F)CO: 13 ± 1, -23 ± 1
CC(Cl)C(=O)C#N → [C-]#[N+]C(=O)C(C)Cl: 46 ± 1, 15 ± 1
CNC(=C=O)C1(O)CC1 → C[NH+]=C=C([O-])C1(O)CC1: 45 ± 1, 13 ± 1
OCPNCS → C=[PH](O)NCS: 69 ± 1, -6 ± 1
COC(=O)C(/C=C/[O-])OC → COC([O-])(/C=C/C=O)OC: 10 ± 1, 5 ± 1